Lowest calculated barriers found (electronic energies, gas phase; reactants and products apart; closed-shell steps only)

C1C2=C1SP2.NC1=NC1Cl
1. NC1=C(Cl)N1[C@]12C[C@H]1PS2; ΔE = -23.8 ± 0.7 kcal/mol; Ea = 12.8 ± 0.8 kcal/mol

---

CCC(S)(S)NC
1. CCC(=S)NC.S; ΔE = -3.3 ± 0.5 kcal/mol; Ea = 26.7 ± 0.5 kcal/mol
2. CCC([S-])(S)[NH2+]C; ΔE = 13.6 ± 0.5 kcal/mol; Ea = 27.6 ± 0.5 kcal/mol
3. CC/C(S)=N\C.S; ΔE = 10.8 ± 0.5 kcal/mol; Ea = 36.4 ± 0.5 kcal/mol

---

NC(=O)C(=O)C(N)SSS
1. N=C(O)C(=O)C(N)SSS; ΔE = 15.7 ± 0.7 kcal/mol; Ea = 54.4 ± 0.7 kcal/mol
2. N[C]C(O)(SSS)C(N)=O; ΔE = 34.0 ± 0.7 kcal/mol; Ea = 62.0 ± 0.7 kcal/mol
3. N=CSSS.NC(O)=C=O; ΔE = 65.4 ± 0.7 kcal/mol; Ea = 73.8 ± 0.7 kcal/mol

---

C/C=C/C(OC)=C(C)C
1. C=[O+][C-](/C=C/C)C(C)C; ΔE = 42.8 ± 2.0 kcal/mol; Ea = 59.8 ± 0.4 kcal/mol

---

CC1OC(S)=CP1
1. CC=[PH]=CC(=O)S; ΔE = 22.9 ± 0.5 kcal/mol; Ea = 35.8 ± 0.5 kcal/mol
2. CC(O)PC=C=S; ΔE = 12.5 ± 0.5 kcal/mol; Ea = 41.2 ± 0.5 kcal/mol
3. C=CO/C(S)=C\P; ΔE = 26.0 ± 0.5 kcal/mol; Ea = 57.1 ± 0.5 kcal/mol
4. CC1[OH+]C(S)=C[P-]1; ΔE = 55.0 ± 0.5 kcal/mol; Ea = 61.0 ± 0.5 kcal/mol
5. C=CPCC(=O)S; ΔE = -3.0 ± 0.5 kcal/mol; Ea = 62.9 ± 0.5 kcal/mol

---

C#CC#N.CCc1nc(=O)os1
1. CCC12N=C=C=CN1C(=O)OS2; ΔE = 37.5 ± 0.8 kcal/mol; Ea = 39.6 ± 0.8 kcal/mol
2. CCC1=NC(O)(C#CC#N)OS1; ΔE = 4.7 ± 0.8 kcal/mol; Ea = 51.7 ± 0.8 kcal/mol
3. CCC1=NC2(N=C=C=CO2)OS1; ΔE = 52.2 ± 0.8 kcal/mol; Ea = 53.6 ± 0.9 kcal/mol
4. CCC12N=C(OC=C1C#N)OS2; ΔE = 35.7 ± 0.8 kcal/mol; Ea = 59.0 ± 0.8 kcal/mol
5. N=C=C=CCCc1nc(=O)os1; ΔE = -1.2 ± 0.8 kcal/mol; Ea = 90.5 ± 0.8 kcal/mol

---

CO/C(N)=C(\Br)N=O
1. COC(=N)/C(Br)=N\O; ΔE = -10.8 ± 0.6 kcal/mol; Ea = 4.3 ± 0.6 kcal/mol
2. COC(=N)/C(Br)=N/O; ΔE = -15.4 ± 0.6 kcal/mol; Ea = 57.6 ± 0.6 kcal/mol
3. CO.N#C/C(Br)=N\O; ΔE = 5.6 ± 0.6 kcal/mol; Ea = 58.1 ± 0.6 kcal/mol

---

C=C(Cl)C(C)Cl.O=C/C=C/CF
1. C/C(Cl)=C(/Cl)CC(O)/C=C/CF; ΔE = -14.0 ± 0.8 kcal/mol; Ea = 32.2 ± 0.8 kcal/mol
2. C[C@H](Cl)[C@@](C)(Cl)OC=C=CCF; ΔE = 5.1 ± 0.8 kcal/mol; Ea = 53.6 ± 0.8 kcal/mol
3. C[C@H](Cl)[C@@](C)(Cl)C(=O)/C=C/CF; ΔE = -28.7 ± 0.8 kcal/mol; Ea = 59.7 ± 0.8 kcal/mol

---

CCC(=S)/C(Cl)=C(\F)C(C)C
1. CC/C(S)=C(\Cl)[C@]1(F)C[C@@H]1C; ΔE = 8.0 ± 0.8 kcal/mol; Ea = 49.5 ± 0.8 kcal/mol
2. C/C=C(S)\C(Cl)=C(/F)C(C)C; ΔE = 0.4 ± 0.8 kcal/mol; Ea = 56.2 ± 0.8 kcal/mol
3. CC(C)[C@H](F)/C(Cl)=C1/S[C@H]1C; ΔE = 2.4 ± 0.8 kcal/mol; Ea = 58.9 ± 0.8 kcal/mol
4. CC(C)[C@H](F)[C@]1(Cl)CCC1=S; ΔE = 1.8 ± 0.8 kcal/mol; Ea = 59.8 ± 2.1 kcal/mol

---

C=C(F)[SiH2]C(C)CC
1. C=C[Si@H](F)[C@@H](C)CC; ΔE = -52.9 ± 0.6 kcal/mol; Ea = 49.0 ± 0.6 kcal/mol
2. C/C=C/C.C=C(F)[SiH3]; ΔE = 28.3 ± 0.6 kcal/mol; Ea = 73.2 ± 0.6 kcal/mol
3. C=C=[SiH]C(C)CC.F; ΔE = 39.3 ± 0.6 kcal/mol; Ea = 82.1 ± 0.6 kcal/mol

---

C[SiH2]C1=[O+][BH2-]C(C)(F)O1
1. C[SiH2]C(=O)OBC(C)F; ΔE = -13.4 ± 0.6 kcal/mol; Ea = 23.4 ± 0.6 kcal/mol
2. C[SiH2][C@H]1OB[C@](C)(F)O1; ΔE = -11.1 ± 0.6 kcal/mol; Ea = 39.3 ± 0.6 kcal/mol
3. C[SiH2][C@H]1OB[C@@](C)(F)O1; ΔE = -10.8 ± 0.6 kcal/mol; Ea = 40.4 ± 0.7 kcal/mol
4. BC(C)(F)O[SiH2]C.[C-]#[O+]; ΔE = 11.0 ± 0.6 kcal/mol; Ea = 42.5 ± 0.7 kcal/mol
5. C=C1[BH2-][O+]=C([SiH2]C)O1.F; ΔE = 19.4 ± 0.6 kcal/mol; Ea = 58.1 ± 0.7 kcal/mol
6. C[SiH2]c1oc(C)[bH-][o+]1.F; ΔE = 9.2 ± 0.6 kcal/mol; Ea = 63.8 ± 0.6 kcal/mol

---

C=C1CCN=NC1NC
1. C=C(/C=N/C)CCN=N; ΔE = 8.0 ± 0.6 kcal/mol; Ea = 53.2 ± 0.6 kcal/mol
2. C=C1CC[N-]N/C1=[NH+]\C; ΔE = 6.9 ± 0.6 kcal/mol; Ea = 56.9 ± 0.6 kcal/mol
3. CN[C@]12C[C@H]1CCN=N2; ΔE = 4.6 ± 0.6 kcal/mol; Ea = 62.8 ± 0.6 kcal/mol
4. CN/C=C(/C)CC=[N+]=[N-]; ΔE = 6.3 ± 0.7 kcal/mol; Ea = 71.2 ± 0.7 kcal/mol
5. CNC1=NN2CCC1C2; ΔE = -16.1 ± 0.6 kcal/mol; Ea = 109.3 ± 2.1 kcal/mol